Calculated reactions (electronic energies, gas phase)

Reactant: C=NN=C=NC1(Cl)CN1
Product: C#N.N#CNC1(Cl)CN1
Barrier: 37 ± 1 kcal/mol

Reactant: C=NN=C=NC1(Cl)CN1
Product: ClC1(/N=C2\CN=N2)CN1
Barrier: 40 ± 1 kcal/mol

Reactant: C=NN=C=NC1(Cl)CN1
Product: C=NNC#N.ClC1=NC1
Barrier: 44 ± 1 kcal/mol

Reactant: C=NN=C=NC1(Cl)CN1
Product: C=N/N=C/N=C(/Cl)C=N
Barrier: 52 ± 2 kcal/mol

Reactant: C=NN=C=NC1(Cl)CN1
Product: C=NN=C=NC(=N)CCl
Barrier: 54 ± 1 kcal/mol

Reactant: C=NN=C=NC1(Cl)CN1
Product: C=NN=C=N/C(Cl)=N\C
Barrier: 63 ± 1 kcal/mol

---

Reactant: CCC(=O)N(CC)O/C=C\O
Product: CCNC(=O)CC.O=CC=O
Barrier: 24 ± 1 kcal/mol